Calculated reactions (electronic energies, gas phase; relative to the pair in contact; products in contact; from a machine-learned potential)

C[C+:2](C)[CH3:3].Fc1ccc[o:1]1>>C[CH:2](C)[CH2:3][o+:1]1cccc1F
broken C3–H4; formed O1–C3, C2–H4
energy change +0.45 ± 0.03 eV, barrier 0.92 ± 0.03 eV

C[O-:2].c1ccc([CH2:1]c2ccco2)cc1>>C[OH:2].c1ccc([CH-:1]c2ccco2)cc1
broken C1–H3; formed H3–O2
energy change -0.40 ± 0.02 eV, barrier 0.30 ± 0.02 eV

C[O-:2].c1ccc(Cc2c[cH:1]co2)cc1>>C[OH:2].c1ccc(Cc2c[c-:1]co2)cc1
broken C1–H3; formed H3–O2
energy change +0.53 ± 0.02 eV, barrier 0.57 ± 0.02 eV

C[O-:2].c1coc(Cc2cccc[cH:1]2)c1>>C[OH:2].c1coc(Cc2cccc[c-:1]2)c1
broken C1–H3; formed H3–O2
energy change +0.56 ± 0.02 eV, barrier 0.58 ± 0.03 eV

C[O-:3].c1ccc(C[c:1]2ccc[o:2]2)cc1>>C[O:3]/[C:1](=C/C=C\[O-:2])Cc1ccccc1
broken C1–O2; formed C1–O3
energy change -0.49 ± 0.03 eV, barrier 1.84 ± 0.02 eV

C[O+]=[CH2:2].O=CC#[N:1]>>CO[CH2:2][N+:1]#CC=O
formed N1–C2
energy change 0.00 ± 0.02 eV, barrier 0.06 ± 0.02 eV

O=C[C:1]#[N:2].[O+](=[CH2:3])[CH3:4]>>O=C[C:1](=[NH:2])[CH2:3][O+]=[CH2:4]
broken C4–H5; formed C1–C3, N2–H5
energy change +0.32 ± 0.02 eV, barrier 1.50 ± 0.02 eV

C=[O+:2][CH3:3].O=CC#[N:1]>>C=[O:2].O=CC#[N+:1][CH3:3]
broken O2–C3; formed N1–C3
energy change -0.13 ± 0.02 eV, barrier 2.29 ± 0.02 eV

C(C=[O:1])#[N:2].C[O+]=[CH2:3]>>C/[O+]=[CH:3]/[N:2]=C=C[OH:1]
broken C3–H4; formed O1–H4, N2–C3
energy change -0.06 ± 0.02 eV, barrier 2.36 ± 0.02 eV

C=[O+:2][CH3:3].N#CC=[O:1]>>C=[O:2].N#C/C=[O+:1]\[CH3:3]
broken O2–C3; formed O1–C3
energy change +0.39 ± 0.02 eV, barrier 2.44 ± 0.02 eV

Clc1ccc(-c2cc[cH:1]o2)cc1.N#C[CH2-:2]>>Clc1ccc(-c2cc[c-:1]o2)cc1.N#C[CH3:2]
broken C1–H3; formed H3–C2
energy change +0.15 ± 0.05 eV, barrier 0.53 ± 0.05 eV

[Br-:3].c1c[cH:1][o:2]c1>>C(=C/[O-:2])/C=[CH:1]/[Br:3]
broken C1–O2; formed C1–Br3
energy change +1.39 ± 0.02 eV, barrier 2.20 ± 0.02 eV

[Br-:4].c1c[o:3][cH:2][cH:1]1>>C(=C/[O-:3])/[C:1]#[CH:2].[BrH:4]
broken C1–H5, C2–O3; formed H5–Br4
energy change +2.51 ± 0.02 eV, barrier 3.06 ± 0.02 eV

Clc1ccc(-c2cc[cH:1]o2)cc1.O[O-:2]>>Clc1ccc(-c2cc[c-:1]o2)cc1.O[OH:2]
broken C1–H3; formed H3–O2
energy change -0.02 ± 0.04 eV, barrier 0.14 ± 0.04 eV

[BH4-:4].[CH:1](=[O:2])[SiH3:3]>>[CH2:1]([O:2][SiH3:3])[BH3-:4]
broken C1–Si3, B4–H5; formed C1–B4, C1–H5, O2–Si3
energy change -1.88 ± 0.01 eV, barrier 0.70 ± 0.01 eV

[BH4-:3].[SiH3][CH:1]=[O:2]>>[SiH3][CH2:1][O:2][BH3-:3]
broken B3–H4; formed C1–H4, O2–B3
energy change -1.33 ± 0.01 eV, barrier 1.24 ± 0.01 eV

[BH4-:3].[SiH3][CH:1]=[O:2]>>[SiH3][CH:1]([OH:2])[BH3-:3]
broken B3–H4; formed C1–B3, O2–H4
energy change -0.99 ± 0.01 eV, barrier 1.56 ± 0.01 eV

[BH4-:2].[SiH3]C=[O:1]>>[H:3][H:4].[SiH3][CH-][O:1][BH2:2]
broken B2–H3, B2–H4; formed O1–B2, H3–H4
energy change +0.48 ± 0.01 eV, barrier 2.93 ± 0.09 eV

O=C[CH:1]=[O:2].[BH4-:3]>>O=C[CH2:1][O:2][BH3-:3]
broken B3–H4; formed C1–H4, O2–B3
energy change -1.51 ± 0.02 eV, barrier 1.06 ± 0.02 eV

O=C[CH:1]=[O:2].[BH4-:3]>>O=C[CH:1]([OH:2])[BH3-:3]
broken B3–H4; formed C1–B3, O2–H4
energy change -1.27 ± 0.02 eV, barrier 1.40 ± 0.02 eV

O=[CH:1][CH:2]=O.[BH4-:3]>>O=[CH2:1].O=[CH:2][BH3-:3]
broken C1–C2, B3–H4; formed C1–H4, C2–B3
energy change -0.56 ± 0.02 eV, barrier 1.95 ± 0.02 eV

O=CC=[O:1].[BH4-:2]>>[H:3][H:4].[O-]/C=C/[O:1][BH2:2]
broken B2–H3, B2–H4; formed O1–B2, H3–H4
energy change -0.46 ± 0.02 eV, barrier 2.23 ± 0.09 eV